Isomers by computed energy, kcal/mol (electronic energies, gas phase; best shapes found; from a machine-learned potential, ±0.6 kcal/mol)

isomer,energy
ClCC1(Br)CCCO1,0.0
O=C(CCl)CCCBr,0.6
ClC1(Br)CCCCO1,2.5
ClC1(Br)CCCOC1,4.4
ClC[C@H]1OCC[C@H]1Br,5.4
C=CCC(O)(Br)CCl,9.9

isomer,energy
CC/C=C1/SC1(C)N,0.0
CCC#CC(C)(N)S,13.8
CCC#CC(C)([NH3+])[S-],35.2